Lowest calculated barriers found (gas phase, electronic energies; reactants and products apart; closed-shell steps only)

Reactions of C=COC(=O)C#CCl
→ O=C=C=C(Cl)CC=O: energy change -9 ± 1 kcal/mol, activation energy 35 ± 1 kcal/mol  ([3,3] sigmatropic shift)
→ C=C=O.O=C=C=CCl: energy change 14 ± 1 kcal/mol, activation energy 57 ± 1 kcal/mol  (loss of ketene)
→ C#C.O=C(O)C#CCl: energy change 29 ± 1 kcal/mol, activation energy 61 ± 1 kcal/mol  (loss of acetylene)
→ C=COC(Cl)=C=C=O: energy change 0 ± 1 kcal/mol, activation energy 62 ± 1 kcal/mol  ([1,3] shift of a group)


Reactions of CC1(C(O)=C=N)CO1
→ CC1=C(O)C(=N)OC1: energy change -54 ± 1 kcal/mol, activation energy 40 ± 1 kcal/mol  ([1,3] shift of a group)
→ C/C(C=O)=C(\O)C=N: energy change -44 ± 1 kcal/mol, activation energy 41 ± 1 kcal/mol
→ CC1=C(O)C(=N)CO1: energy change -43 ± 1 kcal/mol, activation energy 50 ± 1 kcal/mol  ([1,3] shift of a group)
→ CC1(C(=O)C=N)CO1: energy change -18 ± 1 kcal/mol, activation energy 51 ± 1 kcal/mol  ([1,3] hydrogen shift)
→ C/C(CO)=C(/O)C#N: energy change -41 ± 1 kcal/mol, activation energy 52 ± 1 kcal/mol
→ C=C(CO)C(O)=C=N: energy change -8 ± 1 kcal/mol, activation energy 53 ± 1 kcal/mol
→ CO/C(C)=C(/O)C#N: energy change -29 ± 1 kcal/mol, activation energy 59 ± 2 kcal/mol
→ CO/C(C)=C(\O)C#N: energy change -33 ± 1 kcal/mol, activation energy 67 ± 1 kcal/mol


Reactions of C#CC1CCSN=N1
→ C#CC1CCS1.N#N: energy change -42 ± 1 kcal/mol, activation energy 20 ± 2 kcal/mol  (loss of nitrogen)
→ C#C[C-](CCS)[N+]#N: energy change 4 ± 1 kcal/mol, activation energy 35 ± 1 kcal/mol
→ C=C=CCC=S.N#N: energy change -43 ± 1 kcal/mol, activation energy 55 ± 2 kcal/mol  (loss of nitrogen)
→ C#C/C=N\N=S.C=C: energy change 53 ± 1 kcal/mol, activation energy 65 ± 2 kcal/mol  (retro-[4+2] cycloaddition)


Reactions of C/C(C=O)=C\Cl.CC1(CS)NN1
→ CC1(CSC(C)(C=O)CCl)NN1: energy change -15 ± 1 kcal/mol, activation energy 56 ± 1 kcal/mol  (addition)
→ C/C(=C/O)C(Cl)CC1(CS)NN1: energy change -10 ± 1 kcal/mol, activation energy 56 ± 1 kcal/mol  (addition)
→ C[C@H](C=O)[C@H](Cl)[C@H](S)C1(C)NN1: energy change -15 ± 1 kcal/mol, activation energy 84 ± 1 kcal/mol  (addition)


Reactions of CC1NOCCO1
→ C/C=N\OCCO: energy change 0 ± 1 kcal/mol, activation energy 63 ± 1 kcal/mol
→ C=CNOCCO: energy change 14 ± 1 kcal/mol, activation energy 67 ± 1 kcal/mol
→ CNC1OCCO1: energy change -29 ± 1 kcal/mol, activation energy 78 ± 1 kcal/mol
→ C=COC(C)NO: energy change 9 ± 1 kcal/mol, activation energy 84 ± 1 kcal/mol
→ C=CONC(C)O: energy change 5 ± 1 kcal/mol, activation energy 84 ± 1 kcal/mol


Reactions of FC1=N[SiH2]1
→ FC=[N+]=[SiH-]: energy change -10 ± 1 kcal/mol, activation energy 41 ± 1 kcal/mol
→ N#C[SiH2]F: energy change -75 ± 1 kcal/mol, activation energy 53 ± 1 kcal/mol